Easiest reactions found, calculated (electronic energies, gas phase; reactants and products apart; ±2 kJ/mol)

From C=C(C)CC(C)(O)Br
→ Br.C=C(C)CC(C)=O: energy change +46 kJ/mol   Ea = 126 kJ/mol
→ C=C(C)C.CC(=O)Br: energy change +36 kJ/mol   Ea = 159 kJ/mol
→ C=C(C)CC(=C)Br.O: energy change +84 kJ/mol   Ea = 331 kJ/mol

From CC(C)COC#C/C(N)=N\S
→ C=C(C)C.N/C(C=C=O)=N/S: energy change -68 kJ/mol   Ea = 141 kJ/mol
→ CC(C)COC#CC(=N)NS: energy change +23 kJ/mol   Ea = 196 kJ/mol
→ CC(C)COC#C/C(N)=[NH+]\[S-]: energy change +31 kJ/mol   Ea = 203 kJ/mol
→ CC(C)COC1=CC(=N)N=[SH]1: energy change +9 kJ/mol   Ea = 249 kJ/mol
→ CC1CO/C(=C/C(N)=N\S)C1: energy change -174 kJ/mol   Ea = 275 kJ/mol

From CN/C=C1\CCC1F
→ CNC(F)C1=CCC1: energy change -2 kJ/mol   Ea = 186 kJ/mol
→ CCC(F)C=C=NC: energy change -15 kJ/mol   Ea = 351 kJ/mol

From CC#CN1ON1N=O.SC1=NCCS1
→ C/C(=C\N1ON1N=O)C1(S)N=CCS1: energy change -178 kJ/mol   Ea = 146 kJ/mol

From NC(F)(S)C(=O)O
→ [NH3+]C(F)([S-])C(=O)O: energy change +77 kJ/mol   Ea = 133 kJ/mol
→ F.NC(=S)C(=O)O: energy change +1 kJ/mol   Ea = 133 kJ/mol
→ NC1(F)SC1(O)O: energy change +100 kJ/mol   Ea = 146 kJ/mol
→ F.N=C(S)C(=O)O: energy change +37 kJ/mol   Ea = 199 kJ/mol
→ N=C(F)C(=O)O.S: energy change +63 kJ/mol   Ea = 221 kJ/mol

From O=C(F)CN1CC1P
→ O=C(F)CNCC=P: energy change -52 kJ/mol   Ea = 185 kJ/mol
→ C=[N+]([CH-]P)CC(=O)F: energy change +74 kJ/mol   Ea = 198 kJ/mol
→ O=C(F)/C=N/CCP: energy change -70 kJ/mol   Ea = 247 kJ/mol
→ F.O=C=CN1CC1P: energy change +144 kJ/mol   Ea = 263 kJ/mol
→ C=C(O)F.PC1C=N1: energy change +195 kJ/mol   Ea = 307 kJ/mol
→ O/C(F)=C/N1CC1P: energy change +97 kJ/mol   Ea = 321 kJ/mol
→ FCN1CC1P.[C-]#[O+]: energy change +52 kJ/mol   Ea = 377 kJ/mol